Easiest reactions found, calculated (gas phase, no zero-point energy; reactants and products apart; closed-shell steps only; machine-learned potential)

C=C(C)NC(N)CO
  CC1(C)NC(N)CO1   ΔE = -41 ± 2 kJ/mol, Ea = 169 ± 2 kJ/mol
  CC(C)=N.N=CCO   ΔE = 56 ± 2 kJ/mol, Ea = 188 ± 2 kJ/mol
  C=C(C)/N=C/CO.N   ΔE = 74 ± 2 kJ/mol, Ea = 215 ± 2 kJ/mol
  C=C(C)N.N=CCO   ΔE = 72 ± 2 kJ/mol, Ea = 237 ± 2 kJ/mol
  C=C(C)N/C=C\O.N   ΔE = 61 ± 2 kJ/mol, Ea = 309 ± 2 kJ/mol
  C[C@H]1COC[C@H](N)N1   ΔE = -18 ± 2 kJ/mol, Ea = 354 ± 3 kJ/mol

CC(O)COC(=O)S
  CC(O)COC(O)=S   ΔE = 28 ± 2 kJ/mol, Ea = 147 ± 2 kJ/mol
  CC(O)CO.O=C=S   ΔE = -1 ± 2 kJ/mol, Ea = 170 ± 2 kJ/mol
  C[C@H]1CO[C@](O)(S)O1   ΔE = 45 ± 2 kJ/mol, Ea = 200 ± 2 kJ/mol
  CC1COC(=O)O1.S   ΔE = 9 ± 2 kJ/mol, Ea = 227 ± 2 kJ/mol
  C=CCOC(=O)S.O   ΔE = 70 ± 2 kJ/mol, Ea = 304 ± 2 kJ/mol
  C.O=CCOC(=O)S   ΔE = 69 ± 2 kJ/mol, Ea = 388 ± 2 kJ/mol
  CC=O.COC(=O)S   ΔE = 67 ± 2 kJ/mol, Ea = 397 ± 2 kJ/mol

CNN(C)C#N.O=C1N(Cl)ON2NN1O2
  CN(C#N)N(C)C(=O)N(Cl)ON1NNO1   ΔE = -81 ± 4 kJ/mol, Ea = 182 ± 4 kJ/mol

S=CO[C@@]12C[C@@H]1C2
  C=CC(=C)OC=S   ΔE = -124 ± 2 kJ/mol, Ea = 169 ± 2 kJ/mol
  O=CSCC1=CC1   ΔE = -38 ± 2 kJ/mol, Ea = 202 ± 2 kJ/mol

C[C@H]1O[C@H](Cl)O[C@H](S)[C@@H]1O
  C[C@@H](O[C@@H](O)Cl)[C@@H](O)C=S   ΔE = 40 ± 3 kJ/mol, Ea = 185 ± 3 kJ/mol

N/C=C/F
  N=CCF   ΔE = -17 ± 1 kJ/mol, Ea = 266 ± 1 kJ/mol

BN(CC)CC.CBCN
  BN(CC)C(C)BC.CN   ΔE = 4 ± 3 kJ/mol, Ea = 165 ± 3 kJ/mol

F/C=C1/NCO1
  C=[NH+]/C([O-])=C/F   ΔE = -6 ± 2 kJ/mol, Ea = 136 ± 2 kJ/mol

CO[SiH](C=C(C)C)CCl
  CO[SiH](Cl)CC=C(C)C   ΔE = -146 ± 3 kJ/mol, Ea = 215 ± 3 kJ/mol
  CO[Si](C)(Cl)C=C(C)C   ΔE = -198 ± 3 kJ/mol, Ea = 228 ± 3 kJ/mol
  C=[Si](C=C(C)C)OC.Cl   ΔE = 156 ± 3 kJ/mol, Ea = 329 ± 9 kJ/mol
  C=C(C)/C=[SiH]/OC.CCl   ΔE = 219 ± 3 kJ/mol, Ea = 343 ± 3 kJ/mol
  C.CC(C)=C[Si](=O)CCl   ΔE = 56 ± 3 kJ/mol, Ea = 367 ± 3 kJ/mol

OC/C=C(F)/C(F)=C(\Br)CP
  OC[C@H]1C(F)=C(F)[C@]1(Br)CP   ΔE = 15 ± 3 kJ/mol, Ea = 174 ± 3 kJ/mol
  OC/C=C(\F)[C@H](F)[C@@]1(Br)CP1   ΔE = -14 ± 3 kJ/mol, Ea = 259 ± 9 kJ/mol
  C=C(F)/C(F)=C(\Br)CP.C=O   ΔE = 73 ± 3 kJ/mol, Ea = 302 ± 9 kJ/mol
  C=C=C(F)/C(F)=C(\Br)CP.O   ΔE = 107 ± 3 kJ/mol, Ea = 307 ± 3 kJ/mol
  Br.OC/C=C(\F)C(F)=C=CP   ΔE = 126 ± 3 kJ/mol, Ea = 312 ± 3 kJ/mol
  C=C/C(F)=C(/F)C(O)(Br)CP   ΔE = -25 ± 3 kJ/mol, Ea = 359 ± 3 kJ/mol

CCOC(=O)/C(Br)=C/O
  C=C.O=C(O)/C(Br)=C/O   ΔE = 78 ± 3 kJ/mol, Ea = 220 ± 3 kJ/mol
  CC=O.O=C=C(Br)CO   ΔE = 175 ± 3 kJ/mol, Ea = 330 ± 3 kJ/mol
  CCO/C(O)=C(/Br)C=O   ΔE = 64 ± 3 kJ/mol, Ea = 331 ± 3 kJ/mol
  CCOC(=O)C(Br)C=O   ΔE = 3 ± 3 kJ/mol, Ea = 332 ± 3 kJ/mol
  CC=O.O[C]/C(Br)=C/O   ΔE = 292 ± 3 kJ/mol, Ea = 400 ± 3 kJ/mol
  C=O.CC(=O)/C(Br)=C/O   ΔE = 124 ± 3 kJ/mol, Ea = 427 ± 3 kJ/mol

N[C@]1(F)C[C@@H]2CC[C@@H]21
  F.N=C1C[C@@H]2CC[C@H]12   ΔE = 66 ± 2 kJ/mol, Ea = 186 ± 2 kJ/mol
  N=C(F)CC1CCC1   ΔE = -46 ± 2 kJ/mol, Ea = 370 ± 2 kJ/mol
  C[C@@H]1CC[C@@H]1C(=N)F   ΔE = -49 ± 2 kJ/mol, Ea = 376 ± 2 kJ/mol